Lowest calculated barriers found (electronic energies, gas phase; reactants and products apart; closed-shell steps only)

# C=CC#N.CNSSC

| product | barrier (kcal/mol) | reaction energy (kcal/mol) |
|---|---|---|
| C=CC(=N)N(C)SSC | 51.1 ± 0.7 | -14.1 ± 0.6 |
| CSSN(C)C(C)C#N | 51.2 ± 0.7 | -23.6 ± 0.6 |


# COC(C)(C=C=C(C)F)OC

| product | barrier (kcal/mol) | reaction energy (kcal/mol) |
|---|---|---|
| C=O.CO/C(C)=C/C=C(\C)F | 40.2 ± 0.8 | -6.6 ± 0.8 |
| CO.COC(C)=C=C=C(C)F | 70.2 ± 0.8 | 24.2 ± 0.8 |
| CC(=O)C=C=C(C)F.COC | 75.4 ± 0.8 | 8.7 ± 0.8 |
| COC1(OC)C=CC(C)(F)C1 | 109.1 ± 0.8 | -34.1 ± 0.8 |


# CC[C@@H]1C[C@]2(C)C[C@@H]2N1C

| product | barrier (kcal/mol) | reaction energy (kcal/mol) |
|---|---|---|
| C=C1[C@@H](C)C[C@@H](CC)N1C | 66.2 ± 0.7 | -17.3 ± 0.7 |
| CC[C@@H]1C=C(C)[C@H](C)N1C | 75.0 ± 0.7 | -13.4 ± 0.7 |
| C=C1C[C@@H](CC)N(C)[C@H]1C | 85.3 ± 2.1 | -10.7 ± 0.7 |
| CC.CN1C=C[C@]2(C)C[C@H]12 | 103.0 ± 2.1 | 17.4 ± 0.7 |


# CC(O)CC#CCO

| product | barrier (kcal/mol) | reaction energy (kcal/mol) |
|---|---|---|
| C=C=CCO.CC=O | 47.6 ± 0.3 | 15.8 ± 0.3 |
| C=C=CCO.C=CO | 63.4 ± 0.3 | 25.0 ± 0.3 |
| C=CCC#CCO.O | 72.4 ± 0.3 | 16.9 ± 0.3 |
| CC1C/C1=C(/O)CO | 76.0 ± 0.4 | 1.8 ± 0.3 |
| C.O=CCC#CCO | 90.7 ± 0.3 | 14.7 ± 0.3 |
| CC#CCO.CC=O | 91.1 ± 0.3 | 14.2 ± 0.3 |


# O=C(C=S)[C@@]12O[C@@H]1[C@@H]2O

| product | barrier (kcal/mol) | reaction energy (kcal/mol) |
|---|---|---|
| O=C/C(=C/O)C(=O)C=S | 19.0 ± 0.7 | -67.8 ± 0.6 |
| O=C(C=S)C(=O)/C=C/O | 21.5 ± 0.7 | -57.6 ± 0.6 |
| O=CC1[OH+]/C1=C(/[O-])C=S | 34.5 ± 0.7 | 20.7 ± 0.6 |
| O=CC1(C(=O)C=S)[CH-][OH+]1 | 40.8 ± 0.7 | 28.4 ± 0.6 |


# O=C(CO)C(S)P(F)Cl

| product | barrier (kcal/mol) | reaction energy (kcal/mol) |
|---|---|---|
| O[C@@]1([C@H](S)P(F)Cl)CO1 | 58.9 ± 0.6 | 21.0 ± 0.6 |
| OC/C(O)=C(\S)P(F)Cl | 59.1 ± 0.6 | 7.3 ± 0.6 |
| Cl.O=C(CO)/C(S)=P\F | 61.0 ± 0.7 | 35.7 ± 0.6 |
| OCC(O)=P(F)(Cl)C=S | 62.5 ± 0.6 | 50.1 ± 2.1 |
| C=O.FP(Cl)CS.[C-]#[O+] | 73.7 ± 0.7 | 26.1 ± 0.6 |
| O/C=C(/O)C(S)P(F)Cl | 73.7 ± 0.6 | 12.7 ± 0.6 |
| CO.O=C1SC1P(F)Cl | 75.7 ± 0.6 | 30.4 ± 0.6 |
| FP(Cl)C=S.O=CCO | 112.3 ± 0.7 | 32.8 ± 0.6 |


# C/C(Cl)=C(/N)O.C=CC/C=C\O

| product | barrier (kcal/mol) | reaction energy (kcal/mol) |
|---|---|---|
| C=CC[C@@H](C=O)[C@@](N)(O)[C@H](C)Cl | 27.8 ± 0.8 | -29.1 ± 0.8 |


# CO/C(N)=C1/CCNC1

| product | barrier (kcal/mol) | reaction energy (kcal/mol) |
|---|---|---|
| CO.N=C=C1CCNC1 | 59.6 ± 0.6 | 25.5 ± 0.6 |